Lowest calculated barriers found (electronic energies, gas phase; reactants and products apart; closed-shell steps only; from a machine-learned potential)

Reactions of C=C(CF)CC1CC1
1. C=C(C)CC(=C)CF; ΔE -9.1 ± 0.6 kcal/mol, barrier 70.7 ± 2.1 kcal/mol
2. C=C(CF)C/C=C/C; ΔE -8.0 ± 0.6 kcal/mol, barrier 70.9 ± 2.1 kcal/mol
3. C=CCCC(=C)CF; ΔE -5.2 ± 0.6 kcal/mol, barrier 71.2 ± 2.1 kcal/mol
4. FC[C@H]1C[C@H]2C[C@H]2C1; ΔE -15.7 ± 0.6 kcal/mol, barrier 104.6 ± 0.6 kcal/mol
Reactions of CCC1(C)CSC1
1. C=C(C)CC.C=S; ΔE 29.3 ± 0.5 kcal/mol, barrier 60.8 ± 2.1 kcal/mol  (retro-[2+2] cycloaddition)
2. CC1(C)CCSC1; ΔE -16.4 ± 0.5 kcal/mol, barrier 85.4 ± 2.1 kcal/mol
3. C/C=C(/C)CSC; ΔE 1.8 ± 0.5 kcal/mol, barrier 96.6 ± 0.5 kcal/mol
4. C=C(CC)CSC; ΔE 3.0 ± 0.5 kcal/mol, barrier 96.6 ± 0.5 kcal/mol
Reactions of C=NC=C=NC.CC(Cl)=C=O
1. C/N=C1\C=NCC(=O)C1(C)Cl; ΔE -63.8 ± 0.8 kcal/mol, barrier 23.3 ± 0.8 kcal/mol  ([4+2] cycloaddition)
2. C/N=C1\C=NCC(C)(Cl)C1=O; ΔE -60.8 ± 0.8 kcal/mol, barrier 24.4 ± 0.8 kcal/mol  ([4+2] cycloaddition)
3. C[N+]#C/C=N/C/C([O-])=C(\C)Cl; ΔE 6.9 ± 2.1 kcal/mol, barrier 27.6 ± 2.2 kcal/mol  (addition)
4. C=NC#CN(C)C(C)(Cl)C=O; ΔE -12.7 ± 0.8 kcal/mol, barrier 53.0 ± 2.1 kcal/mol  (addition)
Reactions of C=C(NC)[C@H]1CCO[C@@H]1Cl
1. C/N=C(/C)[C@H]1CCO[C@@H]1Cl; ΔE -0.1 ± 0.7 kcal/mol, barrier 64.6 ± 0.7 kcal/mol  ([1,3] hydrogen shift)
2. C=C=NC.ClC1CCCO1; ΔE 29.8 ± 0.7 kcal/mol, barrier 108.0 ± 0.7 kcal/mol
Reactions of CC1(CBr)CC=C1Br
1. C=C/C(Br)=C(/C)CBr; ΔE -6.1 ± 0.6 kcal/mol, barrier 35.6 ± 0.6 kcal/mol  (ring opening)
2. C=C/C(Br)=C(\C)CBr; ΔE -6.2 ± 0.6 kcal/mol, barrier 39.2 ± 0.6 kcal/mol  (ring opening)
3. CC1(Br)CC=C(Br)C1; ΔE -22.4 ± 0.6 kcal/mol, barrier 54.4 ± 0.6 kcal/mol
Reactions of C[C@H]1O[C@@](C)(Cl)SC1=O
1. CC(=S)OC(C)C(=O)Cl; ΔE 5.0 ± 0.6 kcal/mol, barrier 29.8 ± 0.6 kcal/mol
2. C=C(Cl)OC(C)C(=O)S; ΔE 22.3 ± 0.6 kcal/mol, barrier 62.3 ± 0.7 kcal/mol
3. C=CC(=O)SC(C)(O)Cl; ΔE 13.4 ± 0.6 kcal/mol, barrier 73.4 ± 0.6 kcal/mol
4. CC1=C(O)SC(C)(Cl)O1; ΔE 18.0 ± 0.6 kcal/mol, barrier 80.7 ± 0.6 kcal/mol  ([1,3] hydrogen shift)
Reactions of C=CC(SC)C(=C)N
1. C=C/C=C(\C)N.C=S; ΔE 21.8 ± 0.6 kcal/mol, barrier 40.0 ± 0.6 kcal/mol
2. C=C(N)/C=C/C.C=S; ΔE 22.1 ± 0.6 kcal/mol, barrier 40.9 ± 0.6 kcal/mol
3. CSC1CCCC1=N; ΔE -20.7 ± 0.6 kcal/mol, barrier 69.9 ± 2.1 kcal/mol
4. C#C.CS/C=C(\C)N; ΔE 37.3 ± 0.6 kcal/mol, barrier 71.2 ± 0.6 kcal/mol  (loss of acetylene)
5. C=C[C@]1(SC)C[C@@H]1N; ΔE 10.1 ± 0.6 kcal/mol, barrier 73.1 ± 0.6 kcal/mol
6. C#CN.C/C=C/SC; ΔE 41.1 ± 0.6 kcal/mol, barrier 73.5 ± 0.6 kcal/mol
Reactions of CS/N=C(\C)C(C)CN
1. C=C(C)/C(C)=N/SC.N; ΔE 11.1 ± 0.6 kcal/mol, barrier 63.9 ± 0.6 kcal/mol  (loss of ammonia)
2. CSN/C(C)=C(/C)CN; ΔE 10.8 ± 0.6 kcal/mol, barrier 67.4 ± 0.6 kcal/mol  ([1,3] hydrogen shift)
3. C.C=C(N=S)C(C)CN; ΔE 39.6 ± 2.1 kcal/mol, barrier 81.2 ± 0.6 kcal/mol  (loss of methane)
4. C=N.CC/C(C)=N/SC; ΔE 22.8 ± 0.6 kcal/mol, barrier 103.0 ± 0.6 kcal/mol
Reactions of C=C1OC1(Cl)/C(C)=C\C
1. C/C=C(/C)C1(Cl)CC1=O; ΔE -6.2 ± 0.6 kcal/mol, barrier 24.5 ± 2.1 kcal/mol  ([1,3] shift of a group)
2. C=C(Cl)C(=O)/C(C)=C\C; ΔE -28.3 ± 0.6 kcal/mol, barrier 44.1 ± 0.7 kcal/mol
3. C=C/C(C)=C1/OC1=C.Cl; ΔE 22.6 ± 0.6 kcal/mol, barrier 48.5 ± 0.6 kcal/mol  (loss of hydrogen chloride)
4. C=C/C(C)=C1\OC1=C.Cl; ΔE 22.8 ± 0.6 kcal/mol, barrier 52.5 ± 0.6 kcal/mol  (loss of hydrogen chloride)
Reactions of CCC(C)([SiH3])C[SiH3]
1. CCC(C)[SiH2]C[SiH3]; ΔE -13.6 ± 0.5 kcal/mol, barrier 90.2 ± 2.1 kcal/mol
2. C/C([SiH3])=C\[SiH3].CC; ΔE 19.0 ± 0.5 kcal/mol, barrier 102.7 ± 0.5 kcal/mol  (loss of ethane)
3. C=C([SiH3])C[SiH3].CC; ΔE 19.0 ± 0.5 kcal/mol, barrier 110.7 ± 0.5 kcal/mol  (loss of ethane)
4. CCC(C)([SiH3])[SiH2]C; ΔE -11.8 ± 0.5 kcal/mol, barrier 112.7 ± 2.2 kcal/mol
Reactions of C=C(C)C(=S)OCCC
1. C=C(C)C(=O)S.C=CC; ΔE 14.2 ± 0.6 kcal/mol, barrier 47.6 ± 0.6 kcal/mol  (loss of propene)
2. C=C(C)C(=O)SCCC; ΔE -11.0 ± 0.6 kcal/mol, barrier 50.5 ± 0.6 kcal/mol  ([1,3] shift of a group)
3. C=C(C)C(O)=S.C=CC; ΔE 15.4 ± 0.6 kcal/mol, barrier 66.5 ± 0.7 kcal/mol  (loss of propene)
4. CC(C)=C=S.CCC=O; ΔE 23.6 ± 0.6 kcal/mol, barrier 66.5 ± 2.1 kcal/mol
5. C=C1CC1(S)OCCC; ΔE 39.5 ± 0.6 kcal/mol, barrier 74.3 ± 2.1 kcal/mol
Reactions of C/C=C/SCF
1. CC1=CSC1.F; ΔE 8.4 ± 0.4 kcal/mol, barrier 72.3 ± 0.4 kcal/mol  (loss of hydrogen fluoride)
2. C/C=C/CSF; ΔE 9.6 ± 0.4 kcal/mol, barrier 79.7 ± 0.5 kcal/mol
3. C#CC.FCS; ΔE 35.0 ± 0.4 kcal/mol, barrier 86.2 ± 0.5 kcal/mol